[1,3] hydrogen shift, calculated (electronic energies, gas phase; closed-shell steps only)

(barrier; kJ/mol)
- C[C@H]([C@@H](S)NP)N(C)CF → C[C@H]([C@@H]([S-])[NH2+]P)N(C)CF: 130 ± 3
- CN(C)C=C=CS → CN(C)/C=C/C=S: 159 ± 2
- O=[N+]([O-])C=C=CS → O=[N+]([O-])/C=C\C=S: 184 ± 2
- C=C=CS → C=CC=S: 204 ± 1
- C=C(S)c1ccp(C)c1 → CC(=S)c1ccp(C)c1: 220 ± 3
- N#CC=C=CC=O → N#CC=C=C=CO: 263 ± 2
- C=C=CC=O → C=C=C=CO: 276 ± 1
- C#CNC(S)C(O)=C(C)C → C#CNC(S)C(=O)C(C)C: 278 ± 3
- O=CC=C=CF → OC=C=C=CF: 282 ± 2
- CC(=O)OC=C=COC(F)(F)F → C=C(O)OC=C=COC(F)(F)F: 329 ± 4